Calculated barriers (gas phase, electronic energies; relative to separate molecules; machine-learned potential, ±0.6 kcal/mol)

Reactions of O=CO.[N-]=[N+]=CCO
1. OC[C@@H]1N=NO[C@H]1O; barrier 14.1 kcal/mol  ([3+2] cycloaddition)
2. N#N.OC[C@@H]1O[C@H]1O; barrier 23.7 kcal/mol
3. [N-]=[N+](/C=C/O)C(O)O; barrier 67.1 kcal/mol  (addition)

---

Reactions of CO/C(O)=C(/CCl)[SiH2]N
1. C=C([SiH2]N)C(=O)OC.Cl; barrier 10.8 kcal/mol  (loss of hydrogen chloride)
2. CO.N[SiH2]C(=C=O)CCl; barrier 45.2 kcal/mol  (loss of methanol)
3. COC(O)/C(CCl)=[SiH]/N; barrier 55.3 kcal/mol  ([1,3] hydrogen shift)